Easiest reactions found, calculated (gas phase, electronic energies; products apart; from a machine-learned potential)

Reactions of FC1CCC=C=N1
→ C=CC#N.C=CF: activation energy 25.9 ± 0.5 kcal/mol, reaction energy -10.7 ± 0.5 kcal/mol  (retro-[4+2] cycloaddition)
→ C#C/N=C/F.C=C: activation energy 48.3 ± 0.5 kcal/mol, reaction energy 25.7 ± 0.5 kcal/mol  (retro-[4+2] cycloaddition)
→ FC1=N[C]CCC1: activation energy 52.5 ± 0.5 kcal/mol, reaction energy 13.7 ± 0.5 kcal/mol  ([1,4] hydrogen shift)
→ C1=CCC=CN=1.F: activation energy 67.5 ± 0.5 kcal/mol, reaction energy 18.0 ± 0.5 kcal/mol  (loss of hydrogen fluoride)


Reactions of C=C(C)[C@](C)(Br)C(=O)[C@@H](C)Cl
→ Br.C=C(C)C(=C)C(=O)C(C)Cl: activation energy 45.2 ± 0.8 kcal/mol, reaction energy 18.2 ± 0.8 kcal/mol  (loss of hydrogen bromide)
→ C=C(C)[C@H](CBr)C(=O)[C@@H](C)Cl: activation energy 62.7 ± 0.8 kcal/mol, reaction energy -1.8 ± 0.8 kcal/mol
→ C=C1C[C@@](O)([C@@H](C)Cl)[C@@]1(C)Br: activation energy 66.9 ± 0.8 kcal/mol, reaction energy 12.1 ± 0.8 kcal/mol
→ C=C(C)C(C)(Br)/C(O)=C(/C)Cl: activation energy 73.2 ± 0.8 kcal/mol, reaction energy 12.3 ± 0.8 kcal/mol  ([1,3] hydrogen shift)
→ C=C1CO[C@@H]([C@@H](C)Cl)[C@@]1(C)Br: activation energy 81.6 ± 2.1 kcal/mol, reaction energy 3.9 ± 0.8 kcal/mol